Calculated reactions, lowest barriers found (electronic energies, gas phase; machine-learned potential)

N=C1[C@@H](O)C(=O)[C@@]1(O)CN
→ N#CC(O)(CN)/C(O)=C/O: Ea = 43.4 ± 2.1 kcal/mol   ΔE = -16.1 ± 0.7 kcal/mol